Calculated reactions, lowest barriers found (gas phase, electronic energies; machine-learned potential)

# C[C@H]1C(=N)[C@]12C[C@@H]2PO

| product | barrier (kcal/mol) | reaction energy (kcal/mol) | kind |
|---|---|---|---|
| CC1C(=N)C/C1=C\PO | 46.7 ± 2.1 | -27.4 ± 0.6 |  |
| C[C@H]1C(=N)[C@@]1(C)/C=P/O | 59.2 ± 2.1 | -16.9 ± 0.6 |  |
| C[C@H]1C(=N)[C@@]1(C)/C=[PH+]/[O-] | 60.2 ± 0.7 | -8.0 ± 0.6 |  |
| C[C@@H](C#N)[C@@H]1C[C@@H]1PO | 75.0 ± 0.6 | -42.7 ± 0.6 |  |
| CCC(=N)C1=CC1PO | 77.2 ± 2.1 | -3.0 ± 0.6 |  |